Computed reactions, easiest found (electronic energies, gas phase; reactants and products apart; closed-shell steps only)

reaction, barrier, reaction energy (kcal/mol)
C#COCN(O)C(=O)O>>C=NO.O=C=CC(=O)O  24.6 ± 0.6  -28.3 ± 0.6
C#COCN(O)C(=O)O>>C=C=O.C=[N+]([O-])C(=O)O  25.5 ± 0.6  -5.8 ± 0.6
C#COCN(O)C(=O)O>>O=C=CCN(O)C(=O)O  42.8 ± 0.6  -40.6 ± 0.6
C#COCN(O)C(=O)O>>C#COCNO.O=C=O  43.2 ± 0.6  -4.1 ± 0.6
C#COCN(O)C(=O)O>>C#COCN1OC1(O)O  60.8 ± 0.7  +28.2 ± 0.6
CC(=S)[C@H]1CC=CO[C@H]1C>>C/C=C\C(C)=S.C=CC=O  51.1 ± 0.8  +29.2 ± 0.7
CC(=S)[C@H]1CC=CO[C@H]1C>>C=CO/C=C\C/C=C(/C)S  53.6 ± 0.7  +25.8 ± 0.7
CC(=S)[C@H]1CC=CO[C@H]1C>>C=CC(CCC=O)C(C)=S  57.1 ± 0.7  +7.6 ± 0.7
CC(=S)[C@H]1CC=CO[C@H]1C>>C=C1S[C@H]2CO[C@@H](C)[C@@H]1C2  64.2 ± 0.7  -11.0 ± 0.7
CC(=S)[C@H]1CC=CO[C@H]1C>>C=CCC(C(C)=O)C(C)=S  98.2 ± 0.8  +2.0 ± 0.7
C=C/C=C\OC.CC#CCO[N+](=O)[O-]>>CC#CCON1OCC(/C=C\OC)O1  32.6 ± 1.0  -6.1 ± 1.0
O=CCO[N+](=O)[O-]>>O=CC=O.O=NO  42.1 ± 0.5  -16.1 ± 0.5
O=CCO[N+](=O)[O-]>>C=O.O=CON=O  52.3 ± 0.6  -18.0 ± 0.5
O=CCO[N+](=O)[O-]>>O=[N+]([O-])O/C=C/O  68.1 ± 0.5  +8.7 ± 0.5
O=CCO[N+](=O)[O-]>>C=C=O.O=[N+]([O-])O  70.8 ± 0.6  +9.9 ± 0.5
C=C(N)C(Cl)(CO)B(O)CC>>C=C.C=C(N)C(Cl)(BO)CO  53.8 ± 0.8  +37.5 ± 0.8
C=C(N)C(Cl)(CO)B(O)CC>>CCB(O)C(Cl)(CO)C(C)=N  66.0 ± 0.8  -3.1 ± 0.8
C=C(N)C(Cl)(CO)B(O)CC>>CCB1OC[C@H](N)[C@@]1(Cl)CO  82.4 ± 0.8  -2.6 ± 0.8
C=C(N)C(Cl)(CO)B(O)CC>>CCB1OC[C@H](N)[C@]1(Cl)CO  85.9 ± 0.8  -2.8 ± 0.8
C=C(N)C(Cl)(CO)B(O)CC>>C=C(N)C(Cl)B(O)CC.C=O  95.1 ± 0.8  +21.6 ± 0.8
C=C(N)C(Cl)(CO)B(O)CC>>C=C=N.CCB(O)C(Cl)CO  98.9 ± 0.8  +29.8 ± 0.8
CSCO[N+](=O)[O-]>>C=O.CS[N+](=O)[O-]  35.7 ± 0.6  -1.3 ± 0.5
CSCO[N+](=O)[O-]>>CSC=O.O=NO  42.7 ± 0.5  -27.5 ± 0.5
CSCO[N+](=O)[O-]>>C=O.CSON=O  45.7 ± 2.1  +2.8 ± 0.5
COC1C(=O)CN1C>>[CH]N(C)CC(=O)OC  37.6 ± 0.6  +10.1 ± 0.6
COC1C(=O)CN1C>>C/N=C/OC.C=C=O  46.2 ± 2.1  +2.0 ± 0.6
COC1C(=O)CN1C>>C/N=C\OC.C=C=O  47.5 ± 2.1  +6.4 ± 0.6
COC1C(=O)CN1C>>C=NC.COC=C=O  51.6 ± 0.6  +31.2 ± 0.6
COC1C(=O)CN1C>>C=O.CN1CC(=O)C1  68.5 ± 0.6  +12.7 ± 0.6
CCC#C[SiH2]N>>CCC=C=[SiH]N  58.7 ± 0.4  +25.9 ± 0.4
CCC#C[SiH2]N>>CC1C=C1[SiH2]N  64.9 ± 0.4  +24.7 ± 0.4
CCC#C[SiH2]N>>CC=C=C=[SiH]N.[H][H]  70.8 ± 0.4  +60.1 ± 0.4
CCC#C[SiH2]N>>CCC1=C[SiH]1N  78.0 ± 2.0  +7.1 ± 0.5
CCC#C[SiH2]N>>C#CCC.N=[SiH2]  80.6 ± 0.4  +62.7 ± 0.4
CCC#C[SiH2]N>>C#C[SiH2]N.C=C  114.4 ± 0.5  +30.9 ± 0.4